Computed reactions, easiest found (gas phase, no zero-point energy; products apart; closed-shell steps only; machine-learned potential, ±0.6 kcal/mol)

CC1=NC(=O)C(C)(Cl)C1
  CC1=CC(C)=NC1=O.Cl   barrier 58 kcal/mol, ΔE = 18 kcal/mol  (loss of hydrogen chloride)
  C=C1CC(C)(Cl)C(=O)N1   barrier 70 kcal/mol, ΔE = -4 kcal/mol  ([1,3] hydrogen shift)
  CC1=NC(=O)[C@H](C)[C@@H]1Cl   barrier 76 kcal/mol, ΔE = 1 kcal/mol
  CC1=NC(=O)C(CCl)C1   barrier 76 kcal/mol, ΔE = -1 kcal/mol
  CC1=CC(C)(Cl)C(=O)N1   barrier 80 kcal/mol, ΔE = -3 kcal/mol
  C/C(Cl)=C\C(C)N=C=O   barrier 81 kcal/mol, ΔE = 12 kcal/mol
  CC1=CC(C)(Cl)C(O)=N1   barrier 99 kcal/mol, ΔE = 10 kcal/mol  ([1,5] hydrogen shift)
  C=C1CC(C)(Cl)C(O)=N1   barrier 102 kcal/mol, ΔE = 8 kcal/mol  ([1,5] hydrogen shift)